Easiest reactions found, calculated (gas phase, electronic energies; machine-learned potential)

Reactions of C=C(OC)/C(OO)=C(/C)N
- CO/C(CO)=C(/[O-])C(C)=[NH2+]: activation energy 43 ± 9 kJ/mol, ΔE -194 ± 3 kJ/mol
- COC1=C(OO)C(C)(N)C1: activation energy 216 ± 3 kJ/mol, ΔE 60 ± 3 kJ/mol